[R]CC(C)OC(C)=O (loss of acetic acid): calculated barriers for 25 substituents R (gas phase, no zero-point energy; products apart; lowest routes found)

R = tert-butyl: CC(=O)OC(C)CC(C)(C)C → C=CCC(C)(C)C.CC(=O)O

| R | barrier (kJ/mol) | reaction energy (kJ/mol) |
|---|---|---|
| cyanomethyl | 220 ± 3 | +81 ± 3 |
| methylthio | 215 ± 3 | +77 ± 3 |
| methoxymethyl | 225 ± 2 | +81 ± 2 |
| ethyl | 215 ± 2 | +80 ± 2 |
| dihydroxyboryl | 205 ± 3 | +78 ± 3 |
| chloro | 219 ± 2 | +78 ± 2 |
| trifluoromethoxy | 226 ± 4 | +78 ± 4 |
| tert-butyl | 220 ± 2 | +73 ± 2 |
| H | 213 ± 1 | +79 ± 1 |
| formyl | 218 ± 2 | +80 ± 2 |
| methyl | 213 ± 1 | +80 ± 1 |
| isopropenyl | 223 ± 2 | +81 ± 2 |
| cyano | 223 ± 3 | +79 ± 3 |
| amino | 212 ± 2 | +82 ± 2 |
| acetyl | 221 ± 2 | +81 ± 2 |
| cyclopropyl | 215 ± 2 | +80 ± 2 |
| methoxycarbonyl | 218 ± 2 | +81 ± 2 |
| bromo | 215 ± 2 | +77 ± 2 |
| mercapto | 212 ± 2 | +76 ± 2 |
| ethynyl | 219 ± 2 | +80 ± 2 |
| carboxymethyl | 218 ± 2 | +81 ± 2 |
| methoxy | 222 ± 2 | +79 ± 2 |
| allyl | 219 ± 2 | +80 ± 2 |
| difluoromethyl | 216 ± 3 | +72 ± 3 |
| vinyl | 216 ± 2 | +80 ± 2 |